Loss of ethane: 6 computed examples (gas phase, no zero-point energy; products apart; closed-shell steps only; ±0.7 kcal/mol)

reaction energy in kcal/mol
- CC[C@](C)(N)O[C@@H](C)N → CC.CC(=N)OC(C)N: +7.2
- CCC1(O)CN1COC → CC.COCN1CC1=O: +19.3
- C=CCNC(=S)CC → C=CCN=C=S.CC: +16.0
- CCN1CC(C)(C)NCN1 → C=NC(C)(C)CN=N.CC: +28.5
- CCC1CCN=C1CON → CC.NOCC1=CCC=N1: +20.6
- CCC(=C(N)N)C(N)CC → CC.CCC(C=N)=C(N)N: +7.3